Computed reactions and barriers (gas phase, electronic energies; reactants and products apart; machine-learned potential)

BrC1=C=[CH:1][O:2][CH2:3][CH2:4]1 → BrC(C#[CH:1])=[CH2:4].[O:2]=[CH2:3] (retro-[4+2] cycloaddition): broken C1-O2, C3-C4; barrier 1.73 ± 0.02 eV, ΔE = +0.43 ± 0.02 eV

Br[C:1]1=C=[CH:2][O:3][CH2:4]C1 → Br[CH:1](C#[CH:2])C[CH:4]=[O:3] (rearrangement): broken C2-O3, C4-H5; formed C1-H5; barrier 2.31 ± 0.02 eV, ΔE = -0.85 ± 0.02 eV

C1=COC[CH2:3][C:2]=1[Br:1] → C1=COC[CH:3]=[C:2]=1.[BrH:1] (loss of hydrogen bromide): broken Br1-C2, C3-H4; formed Br1-H4; barrier 2.54 ± 0.02 eV, ΔE = +2.09 ± 0.02 eV

BrC1=C=[CH:1][O:2][CH2:3]C1 → BrC(=C=[CH2:1])C[CH:3]=[O:2] (rearrangement): broken C1-O2, C3-H4; formed C1-H4; barrier 2.77 ± 0.02 eV, ΔE = -0.92 ± 0.02 eV

Br[C:1]1=[C:2]=COC[CH2:3]1 → Br[C@H:1]1[C:2]2=COC[C@H:3]12 (rearrangement): broken C3-H4; formed C1-H4, C2-C3; barrier 3.10 ± 0.02 eV, ΔE = +0.37 ± 0.02 eV

* * *

C/[CH:1]=[CH:2]\C#N.[PH3:3] → C[CH:1]([CH2:2]C#N)[PH2:3] (addition): broken P3-H4; formed C1-P3, C2-H4; barrier 2.07 ± 0.02 eV, ΔE = -0.96 ± 0.02 eV

* * *

O=C(O)/C=C/[C:1]#[N:2].c1n[cH:4][nH][cH:3]1 → O=C(O)/C=C/[C:1]1=[N:2][C@H:3]2C=N[C@@H:4]1N2 ([4+2] cycloaddition): formed C1-C4, N2-C3; barrier 1.65 ± 0.04 eV, ΔE = +0.83 ± 0.04 eV

N#C/[CH:2]=[CH:1]/C(=O)O.c1n[cH:3]c[nH:4]1 → N#C[C@H:2]([CH2:1]C(=O)O)[C@H:3]1C=[N:4]C=N1 (addition): broken N4-H5; formed C1-H5, C2-C3; barrier 2.12 ± 0.04 eV, ΔE = -0.36 ± 0.04 eV

N#C/[CH:1]=C/C(=O)O.c1n[cH:3][nH][cH:2]1 → N#C/[C:1](=C/C(=O)O)[CH:3]1N=C[CH2:2]N1 (addition): broken C1-H4; formed C1-C3, H4-C2; barrier 2.30 ± 0.04 eV, ΔE = +0.23 ± 0.04 eV